Loss of carbon monoxide, calculated (gas phase, no zero-point energy; products apart; closed-shell steps only; from a machine-learned potential)

barrier, reaction energy in kcal/mol
C=C(OC)[SiH2]C(=O)S>>C=C(OC)[SiH2]S.[C-]#[O+]  24.5 ± 0.6  -13.4 ± 0.6
O=C=C(O)/N=C1\CCC[SiH2]1>>O/C=N/C1=CCC[SiH2]1.[C-]#[O+]  53.5 ± 0.7  -24.2 ± 0.7
COCC1(O)CCC1=O>>CCC(=O)COC.[C-]#[O+]  70.7 ± 0.4  -10.3 ± 0.4
O=C=C=CC=C=O>>O=C=C1C=C1.[C-]#[O+]  77.8 ± 2.0  43.5 ± 0.3
O=C(F)C12C=C(Br)CN1C2>>FC12C=C(Br)CN1C2.[C-]#[O+]  94.8 ± 0.7  17.2 ± 0.7